Computed reactions, easiest found (electronic energies, gas phase; products apart; from a machine-learned potential, ±2 kJ/mol)

reaction, barrier, reaction energy (kJ/mol)
CC1NOC(=S)C1=O>>CC=N.O=C=S.[C-]#[O+],89,-176
CC1NOC(=S)C1=O>>Cc1[nH]oc(=S)c1O,285,-50
CC1NOC(=S)C1=O>>C=CNOC(S)=C=O,308,161
CC1NOC(=S)C1=O>>C[C@H]1N2OC(=S)[C@]12O,353,110